Calculated relative energies of isomers, kJ/mol (electronic energies, gas phase; best shapes found; ±3 kJ/mol)

CC1OC=C1/C(F)=C/F < C[C@H]1O[C@@H]2C1=C(F)[C@H]2F < CC(O)C1=CC(F)=C1F
0, 117, 137

---

C/C=C1/N[C@@](C)(O)[C@@H](N)O1 < C/C=C(/O)OC(N)C(C)=N < CCC(=O)C(C)(C=N)NO < C/C=C1\O[C@H](N)[C@]1(C)NO
0, 61, 172, 228